Lowest calculated barriers found (gas phase, no zero-point energy; reactants and products apart; machine-learned potential, ±0.7 kcal/mol)

From O=C(Cl)COC(F)(F)F.P

| product | barrier (kcal/mol) | reaction energy (kcal/mol) |
|---|---|---|
| O=C(COC(F)(F)F)[PH3]Cl | 22.9 | +13.6 |
| OC(P)(Cl)COC(F)(F)F | 43.4 | -8.8 |
| O=CCOC(F)(F)F.PCl | 54.4 | -4.3 |